Lowest calculated barriers found (electronic energies, gas phase; reactants and products apart; closed-shell steps only; from a machine-learned potential)

C=C=CC(C#N)CC
1. C=C.C=C/C=C/C#N; ΔE = 0.45 ± 0.02 eV, activation energy 2.40 ± 0.03 eV
2. C#CC.C/C=C/C#N; ΔE = 0.89 ± 0.02 eV, activation energy 2.46 ± 0.03 eV
3. C=C.C=C=CC=C=N; ΔE = 2.18 ± 0.02 eV, activation energy 2.97 ± 0.02 eV
4. C=C/C=C(/C#N)CC; ΔE = -0.76 ± 0.02 eV, activation energy 2.99 ± 0.02 eV
5. CCC1(C#N)C=C1C; ΔE = 0.53 ± 0.02 eV, activation energy 3.34 ± 0.09 eV
6. C=C=CC1(CC)C=N1; ΔE = 1.74 ± 0.02 eV, activation energy 3.36 ± 0.09 eV
7. C=C=CC1[C]NCC1; ΔE = 1.67 ± 0.02 eV, activation energy 3.97 ± 0.03 eV

---

CC(=O)OC(=O)CS.CNC
1. CC(=O)OC(O)(CS)N(C)C; ΔE = -0.49 ± 0.03 eV, activation energy 1.14 ± 0.03 eV
2. C.CN(C)C(=O)OC(=O)CS; ΔE = -0.61 ± 0.03 eV, activation energy 2.92 ± 0.03 eV
3. CNCC(C)(O)OC(=O)CS; ΔE = -0.54 ± 0.03 eV, activation energy 3.46 ± 0.03 eV